Computed reactions, easiest found (electronic energies, gas phase; reactants and products apart; closed-shell steps only; from a machine-learned potential)

CO/C=C(/C)S.CSC1(C)CO1

| product | reaction energy (kcal/mol) | barrier (kcal/mol) |
|---|---|---|
| CO[C@@H]1O[C@](C)(SC)C[C@]1(C)S | -52.1 ± 0.9 | 52.8 ± 0.9 |

CN/C(C)=C(\C)C(C)C

| product | reaction energy (kcal/mol) | barrier (kcal/mol) |
|---|---|---|
| C/N=C(\C)C(C)C(C)C | -5.6 ± 0.6 | 62.5 ± 0.6 |
| C=C([NH2+]C)[C-](C)C(C)C | 59.2 ± 0.6 | 70.8 ± 0.6 |
| C.CN=C=C(C)C(C)C | 21.4 ± 0.6 | 99.7 ± 2.1 |

C=C1CCC(=S)C1(C)C

| product | reaction energy (kcal/mol) | barrier (kcal/mol) |
|---|---|---|
| C=C1CC=C(S)C1(C)C | 2.9 ± 0.6 | 55.0 ± 0.6 |
| C=C(C)C(=C)CCC=S | 20.4 ± 0.6 | 67.8 ± 0.6 |
| CC1(C)C(=S)[C@@H]2C[C@@]21C | 22.4 ± 0.6 | 76.7 ± 2.1 |
| C[C@@]12CCC(=S)[C@]1(C)C2 | 0.5 ± 0.6 | 80.8 ± 0.7 |

C/C=C(/C)[SiH](N)Br

| product | reaction energy (kcal/mol) | barrier (kcal/mol) |
|---|---|---|
| C/C=C/C.N=[SiH]Br | 53.3 ± 0.5 | 72.2 ± 0.5 |
| Br.C=C/C(C)=[SiH]/N | 75.1 ± 0.5 | 75.5 ± 0.5 |
| CC[C@@]1(C)N[Si@H]1Br | 31.7 ± 0.5 | 78.5 ± 0.5 |
| CC[C@@]1(C)N[Si@@H]1Br | 31.5 ± 0.5 | 79.0 ± 0.5 |
| C=CC(=C)[SiH](N)Br.[H][H] | 35.4 ± 0.5 | 91.2 ± 0.5 |

C=C(C#N)C(C)(O)Cl

| product | reaction energy (kcal/mol) | barrier (kcal/mol) |
|---|---|---|
| C=C(C#N)C(C)=O.Cl | 5.8 ± 0.6 | 33.1 ± 0.6 |
| C=C=C=N.CC(=O)Cl | 46.4 ± 0.6 | 57.8 ± 0.6 |
| C=C(C(=N)Cl)C(C)=O | 3.0 ± 0.6 | 63.5 ± 0.6 |
| C=C(O)Cl.C=C=C=N | 67.0 ± 0.6 | 84.5 ± 0.6 |
| C=CC#N.CC(=O)Cl | 6.7 ± 0.6 | 85.0 ± 0.6 |

CC/C=C(/N=O)OC

| product | reaction energy (kcal/mol) | barrier (kcal/mol) |
|---|---|---|
| CCC1ON=C1OC | -8.2 ± 0.6 | 30.8 ± 0.6 |
| CO/C(=N/O)C1CC1 | -13.3 ± 0.6 | 52.2 ± 0.6 |

COC(C)=S.OC=C1CCC1

| product | reaction energy (kcal/mol) | barrier (kcal/mol) |
|---|---|---|
| CO[C@@](C)(S)[C@H](O)C1=CCC1 | -2.6 ± 0.8 | 33.2 ± 0.8 |
| CO[C@@H](C)S[C@H](O)C1=CCC1 | -2.8 ± 0.8 | 37.0 ± 0.8 |
| COC(C)SOC=C1CCC1 | 12.5 ± 0.8 | 69.0 ± 0.8 |

CS[S+]1[BH2-]C1OBN(C)C

| product | reaction energy (kcal/mol) | barrier (kcal/mol) |
|---|---|---|
| CSSBCOBN(C)C | -19.5 ± 0.7 | 15.6 ± 0.7 |
| CN(C)BOC[BH-]1S[S+]1C | -19.9 ± 0.7 | 15.7 ± 0.7 |
| CSBC(S)OBN(C)C | -20.3 ± 0.7 | 62.8 ± 0.7 |
| CSOBN(C)C.[BH2-]1C=[S+]1 | 42.8 ± 0.7 | 70.8 ± 2.1 |

CC/N=C(C)\C(C)=C/Br

| product | reaction energy (kcal/mol) | barrier (kcal/mol) |
|---|---|---|
| C=C(NCC)/C(C)=C\Br | 4.0 ± 0.6 | 65.8 ± 0.7 |

CCC1=NCC12CO2

| product | reaction energy (kcal/mol) | barrier (kcal/mol) |
|---|---|---|
| C=N/C(CC)=C1\CO1 | 8.2 ± 0.6 | 36.7 ± 0.6 |
| CCC1=NCC1C=O | -22.4 ± 0.6 | 55.0 ± 2.1 |
| CCC1=NC=C1CO | 20.1 ± 0.6 | 83.5 ± 0.6 |
| CCC1=NC=C1OC | 26.2 ± 0.6 | 84.5 ± 0.6 |

CC[C@@](C)([C@H]1CO1)[Si@H](O)OC

| product | reaction energy (kcal/mol) | barrier (kcal/mol) |
|---|---|---|
| CC/C(C)=C\CO[SiH](O)OC | -39.4 ± 0.8 | 31.3 ± 0.8 |
| CC/C(C)=C\CO.CO[SiH]=O | 27.7 ± 0.8 | 35.2 ± 0.8 |
| CC[C@@](C)(CC=O)[Si@H](O)OC | -22.9 ± 0.8 | 61.5 ± 2.1 |
| CC[C@@](C)(C(C)=O)[Si@H](O)OC | -28.7 ± 0.8 | 64.8 ± 2.2 |

C=C1SN(N)CC/C1=C/C

| product | reaction energy (kcal/mol) | barrier (kcal/mol) |
|---|---|---|
| C/C=C(/CCN=N)C(C)=S | 4.0 ± 0.7 | 31.8 ± 0.7 |
| C/C=C(/C/C=N/N)C(C)=S | -1.5 ± 0.7 | 47.1 ± 0.7 |
| C=C([S-])/C(=C\C)CCN=[NH2+] | 34.2 ± 0.7 | 47.7 ± 2.1 |
| C=C/C(=C/C)C(=C)SNN | 12.6 ± 0.7 | 76.5 ± 0.7 |
| NN1CCC2=C(CCC2)S1 | -18.8 ± 0.7 | 77.0 ± 0.7 |